Calculated reactions (electronic energies, gas phase; products apart; closed-shell steps only; machine-learned potential, ±0.8 kcal/mol)

CC(C)(C)CC(=O)C[NH:1][N+](=O)[O-:2] → CC(C)(C)CC(=O)C/[N:1]=[N+](\[O-])[OH:2] ([1,3] hydrogen shift): broken N1–H3; formed O2–H3; barrier 40.3 kcal/mol, ΔE +9.6 kcal/mol

CC(C)(C)CC(=O)[CH2:1][NH:2][N+:3](=O)[O-:4] → CC(C)(C)CC(=O)[CH:1]=[NH:2].O=[N:3][OH:4] (fragmentation): broken C1–H5, N2–N3; formed O4–H5; barrier 48.0 kcal/mol, ΔE +3.4 kcal/mol

CC(C)(C)C[C:2](=O)[CH2:1][NH:3][N+:4](=O)[O-:5] → CC(C)(C)C[C:2](=O)[O:5][N:4]=O.[CH2:1]=[NH:3] (fragmentation): broken C1–C2, N3–N4; formed C2–O5; barrier 60.9 kcal/mol, ΔE +3.9 kcal/mol

CC(C)(C)CC(=O)[CH2:1][NH:2][N+](=O)[O-:3] → CC(C)(C)CC(=O)[CH2:1][O:3][N+]([O-])=[NH:2] ([1,3] shift of a group): broken C1–N2; formed C1–O3; barrier 76.8 kcal/mol, ΔE +16.7 kcal/mol